Lowest calculated barriers found (gas phase, no zero-point energy; products apart; closed-shell steps only; machine-learned potential)

From CCON(NS)C(C)Cl
- CCO[NH+](N[S-])C(C)Cl: barrier 1.68 ± 0.03 eV, energy change 1.47 ± 0.03 eV
- CC(Cl)/N=N\S.CCO: barrier 1.97 ± 0.03 eV, energy change -0.61 ± 0.03 eV
- C=CN(NS)OCC.Cl: barrier 2.03 ± 0.03 eV, energy change 1.05 ± 0.03 eV
- C/C(Cl)=N\NS.CCO: barrier 2.33 ± 0.03 eV, energy change -0.61 ± 0.03 eV
- C=C.CC(Cl)N(O)NS: barrier 2.98 ± 0.03 eV, energy change 0.87 ± 0.03 eV

* * *

From C=C(CN)CC(=S)C(C)CC
- C=C(CN)C/C(S)=C(/C)CC: barrier 2.65 ± 0.03 eV, energy change 0.12 ± 0.03 eV
- CC/C(C)=C1/CC(CN)CS1: barrier 2.74 ± 0.03 eV, energy change -0.76 ± 0.03 eV
- C=C(CN)CC=S.C=CCC: barrier 3.03 ± 0.09 eV, energy change 1.31 ± 0.03 eV

* * *

From CC(=N)C#CN(Cl)C(N)=O
- CC(=N)C(Cl)=C=NC(N)=O: barrier 1.75 ± 0.09 eV, energy change -1.65 ± 0.03 eV
- CC(=N)C=C=NCl.N=C=O: barrier 1.91 ± 0.03 eV, energy change -0.04 ± 0.03 eV
- CC(=N)C#CN(Cl)C(=N)O: barrier 2.21 ± 0.03 eV, energy change 0.71 ± 0.03 eV
- CC(=N)C#CNCl.N=C=O: barrier 2.24 ± 0.03 eV, energy change 0.83 ± 0.03 eV